Loss of hydrogen cyanide: 6 computed examples (gas phase, electronic energies; products apart; closed-shell steps only; from a machine-learned potential)

barrier, reaction energy in kcal/mol
C=NN(C)C#CC1=CC1 | C#N.CN=C=CC1=CC1 | 31.1 ± 0.6 | -25.7 ± 0.6
CC(C=N)C=S | C#N.C/C=C\S | 34.5 ± 0.4 | +8.2 ± 0.4
C=NC(=C)/C=C(/Cl)Br | C#N.C=C=CC(Cl)Br | 57.2 ± 0.6 | +14.6 ± 0.6
CCC#CC(O)C#N | C#N.CC=C=C=CO | 72.1 ± 0.6 | +27.6 ± 0.6
C[C@H]1C=CCO[C@]1(C)C=N | C#N.C[C@H]1C=CCO[C@H]1C | 101.8 ± 2.1 | +9.4 ± 0.7
CCC(=O)C(F)CC=N | C#N.CCC(=O)C(C)F | 103.2 ± 0.7 | +8.2 ± 0.6